Calculated reactions, lowest barriers found (gas phase, electronic energies; products in contact; closed-shell steps only; ±0.9 kcal/mol)

# CC(C)(C)[NH2+]COc1ccccc1
  CC.CC(=[NH2+])COc1ccccc1   barrier 124.8 kcal/mol   reaction energy 10.6 kcal/mol
  C[NH2+]C(C)(C)COc1ccccc1   barrier 128.2 kcal/mol   reaction energy -2.0 kcal/mol